Easiest reactions found, calculated (electronic energies, gas phase; relative to the pair in contact; products in contact; ±0.7 kcal/mol)

# CC#[O+].N#C/C=C\CCl
- CC1=[O+]C(CCl)C=C=N1: barrier 41.1 kcal/mol   reaction energy +37.9 kcal/mol  ([4+2] cycloaddition)

# ClC/C=C/c1cccs1.[NH4+]
- ClC/C=C/C1=[S+]CC=C1.N: barrier 15.6 kcal/mol   reaction energy +10.8 kcal/mol  (hydrogen transfer between molecules)
- ClCC/C=C1/C=CC=[S+]1.N: barrier 16.3 kcal/mol   reaction energy +12.7 kcal/mol  (hydrogen transfer between molecules)